Loss of ethylene: 12 computed examples (gas phase, no zero-point energy; products apart, ions in contact; closed-shell steps only)

(reaction energy; kcal/mol)
CCOC(=O)C(S)(CC)CN>>C=C.CCC(S)(CN)C(=O)O  19.9 ± 0.8
C=C(C(C)Cl)N(C)CC>>C/N=C(\C)C(C)Cl.C=C  15.4 ± 0.6
Nc1ccc(CCC(=O)[O-])cc1>>C=C.Nc1ccc(C(=O)[O-])cc1  18.0 ± 0.8
C=C(C=C(C)C)SCC>>C=C.CC(=S)C=C(C)C  21.9 ± 0.6
CCC#CC(CC)CNC>>C=C.CCC=C=CCNC  29.2 ± 0.7
O=C([O-])CCc1ccncc1>>C=C.O=C([O-])c1ccncc1  17.6 ± 0.8
C#CC(CC)C(=O)ON>>C=C.C=C=CC(=O)ON  23.8 ± 0.6
CC=C=C(CC)O[SiH3]>>C=C.CCC#CO[SiH3]  37.2 ± 0.6
CCO[SiH2]O>>C=C.O[SiH2]O  15.2 ± 0.3
CCC1(O)OCNC1=O>>C=C.OC1=C(O)OCN1  62.7 ± 0.6
CCC(O)/N=C(/C)O>>C=C.CC(O)/N=C\O  32.1 ± 0.6
CCN(S)CF>>C=C.FCNS  21.9 ± 0.4